Easiest reactions found, calculated (gas phase, electronic energies; relative to separate molecules; from a machine-learned potential)

reactant: C=C(S)C(=O)O.N#CS/C=C/Br
product: C=C(S)C(=O)OC(=N)S/C=C/Br
barrier: 21 ± 1 kcal/mol
reaction energy: -5 ± 1 kcal/mol

reactant: C=C(S)C(=O)O.N#CS/C=C/Br
product: N=C(CC(=S)C(=O)O)S/C=C/Br
barrier: 25 ± 1 kcal/mol
reaction energy: -11 ± 1 kcal/mol

reactant: C=C(S)C(=O)O.N#CS/C=C/Br
product: N#CSC1[SH+]/C(=C(\[O-])O)CC1Br
barrier: 26 ± 2 kcal/mol
reaction energy: 6 ± 1 kcal/mol

reactant: C=C(S)C(=O)O.N#CS/C=C/Br
product: N#CSCC(Br)CC(=S)C(=O)O
barrier: 26 ± 1 kcal/mol
reaction energy: -25 ± 1 kcal/mol

reactant: C=C(S)C(=O)O.N#CS/C=C/Br
product: N#CSC(CBr)CC(=S)C(=O)O
barrier: 27 ± 1 kcal/mol
reaction energy: -24 ± 1 kcal/mol

reactant: C=C(S)C(=O)O.N#CS/C=C/Br
product: O=C(O)C(=S)C/N=C/S/C=C/Br
barrier: 34 ± 1 kcal/mol
reaction energy: -3 ± 1 kcal/mol